Computed reactions and their energies (electronic energies, gas phase; products apart; closed-shell steps only)

CCNC1CB/C1=N\O
  CC/[NH+]=C/C[BH-]=C=NO   ΔE 24 ± 3 kJ/mol

C#CC(=S)C[OH+][BH2-]C(=O)SCC
  C#CC(=S)C[OH+][BH2-]C(O)=S.C=C   ΔE 117 ± 4 kJ/mol
  C#CC(=S)C[OH+][BH2-]C(=O)[SH+][CH-]C   ΔE 280 ± 4 kJ/mol

N#CC1=C(S)N1
  N#CC(=N)[C]S   ΔE -29 ± 2 kJ/mol
  N#CC1=NC1=S.[H][H]   ΔE 35 ± 2 kJ/mol
  SC1=C=C=NN1   ΔE 180 ± 9 kJ/mol